Computed reactions, easiest found (electronic energies, gas phase; relative to separate molecules; products apart, ions in contact; from a machine-learned potential)

COC(P)/C=N/O
- CO.O/N=C/C=P: barrier 48.3 ± 0.5 kcal/mol   energy change 8.7 ± 0.5 kcal/mol
- CO[C@@H]1P[C@@H]1NO: barrier 49.3 ± 0.5 kcal/mol   energy change 10.2 ± 0.5 kcal/mol
- C=O.ON/C=C/P: barrier 55.8 ± 0.5 kcal/mol   energy change 19.2 ± 0.5 kcal/mol
- COC(P)C#N.O: barrier 62.2 ± 0.5 kcal/mol   energy change -29.2 ± 0.5 kcal/mol
- CO/C(P)=C/NO: barrier 65.4 ± 0.5 kcal/mol   energy change 8.7 ± 0.5 kcal/mol

---

CS/C=C/[N+](=O)[O-].[SiH4]
- CSC/C=[N+](/[O-])O[SiH3]: barrier 30.2 ± 0.6 kcal/mol   energy change -39.0 ± 0.6 kcal/mol
- CS/C=C/N(O)O[SiH3]: barrier 38.8 ± 0.6 kcal/mol   energy change -29.4 ± 0.6 kcal/mol
- CSC([SiH3])/C=[N+](/[O-])O: barrier 38.8 ± 0.6 kcal/mol   energy change -16.7 ± 0.6 kcal/mol
- CS/C=C/[NH+]=O.[O-][SiH3]: barrier 47.7 ± 0.6 kcal/mol   energy change -13.4 ± 0.6 kcal/mol
- CSC/C=[N+](\[O-])O[SiH3]: barrier 53.0 ± 0.6 kcal/mol   energy change -40.5 ± 0.6 kcal/mol

---

C=N/C(=N/Cl)C1CC1=C
- ClN=C=NCCC1=CC1: barrier 43.4 ± 0.6 kcal/mol   energy change 18.8 ± 0.6 kcal/mol
- C=C/C=C\C(N=C)=N/Cl: barrier 64.9 ± 0.6 kcal/mol   energy change -18.5 ± 0.6 kcal/mol
- C=[NH+]/C([N-]Cl)=C1/CC1=C: barrier 68.0 ± 0.6 kcal/mol   energy change 41.8 ± 0.7 kcal/mol
- C#CCC/C(N=C)=N\Cl: barrier 74.7 ± 2.1 kcal/mol   energy change -3.5 ± 0.6 kcal/mol